Computed reactions and their energies (gas phase, no zero-point energy; relative to the pair in contact; products in contact; ±4 kJ/mol)

reaction, reaction energy (kJ/mol)
CC#[O+].FC(F)c1ccco1 >> C=C=O.FC(F)C1C=CC=[O+]1  88
CC#[O+].FC(F)c1ccco1 >> C=C=O.FC(F)C1=CCC=[O+]1  114
CC#[O+].FC(F)(F)c1ccco1 >> C=C=O.FC(F)(F)C1=[O+]CC=C1  75
CC#[O+].FC(F)(F)c1ccco1 >> C=C=O.FC(F)(F)C1=CCC=[O+]1  110
CC#[O+].FC(F)(F)c1ccco1 >> C=C=O.FC(F)(F)C1=[O+]C=CC1  117